Calculated relative energies of isomers, kJ/mol (gas phase, no zero-point energy; best shapes found)

| isomer | energy |
|---|---|
| C=CC(C)([SiH2]F)C(C)C | 0 |
| C[C@@H]1C[C@H](F)C[C@@]1(C)[SiH3] | 137 ± 3 |
| CC(C)C(C)([SiH3])/C=C\F | 223 ± 3 |

---

| isomer | energy |
|---|---|
| COCN(SC)C(=O)O | 0 |
| CSN1COCC1(O)O | 52 ± 3 |
| COC/N=C(\O)OSC | 105 ± 3 |

---

| isomer | energy |
|---|---|
| C=CC1=C[C@@]2(CC1)C[C@H]2F | 0 |
| C=C[C@]12C[C@H]3[C@H]([C@H]31)[C@H](F)C2 | 31 ± 9 |
| F[C@@H]1C[C@@]23CC[C@@]12[C@@H]1C[C@@H]13 | 199 ± 9 |
| C=C[C@@]12C=C(CC1)[C@H](F)C2 | 259 ± 9 |

---

| isomer | energy |
|---|---|
| C=C(C#N)C(C)CN | 0 |
| CN=C=C=C(C)CN | 173 ± 2 |
| C=NC#CC(C)CN | 176 ± 2 |
| CN=C=C1[C@@H](C)[C@H]1N | 202 ± 2 |

---

| isomer | energy |
|---|---|
| C=C(O)C(N)=C=C(C)C=N | 0 |
| C=C(O)C=C=C(C)/C=N/N | 69 ± 3 |
| C=C(O)C#C/C(C)=C\NN | 111 ± 3 |
| CC1=C=C=C(O)CC1NN | 262 ± 3 |

---

| isomer | energy |
|---|---|
| CCCNC(=O)Cl | 0 |
| NC1(Cl)CCCO1 | 48 ± 2 |
| CCCOC(=N)Cl | 86 ± 2 |

---

| isomer | energy |
|---|---|
| N=CC(CN)CO | 0 |
| N/C=C(\CN)CO | 1 ± 2 |
| N/C=C(/CN)CO | 17 ± 2 |
| N[C@@H]1NC[C@H]1CO | 44 ± 2 |

---

| isomer | energy |
|---|---|
| O=C(O)NBr | 0 |
| OC(O)=NBr | 37 ± 2 |
| O=C(Br)NO | 106 ± 1 |

---

| isomer | energy |
|---|---|
| CC1=C(CN)CCC1=O | 0 |
| CC1C(=O)NCC12CC2 | 9 ± 3 |
| CC(=C=O)C1(CN)CC1 | 153 ± 3 |

---

| isomer | energy |
|---|---|
| N#CNC(=O)O | 0 |
| N=C=NC(=O)O | 28 ± 2 |
| N#CN=C(O)O | 36 ± 2 |
| N#COC(=N)O | 123 ± 2 |